Isomers by computed energy, kcal/mol (gas phase, no zero-point energy; best shapes found; ±0.7 kcal/mol)

isomer,energy
C/C(C=N)=C1/C=NOC=N1,0
C=C(C=N)C1=NCON=C1,14
C=C(C=N)C1=CNOC=N1,18
C=C(C=N)C1=NCON[C]1,48